Lowest calculated barriers found (gas phase, no zero-point energy; products apart; machine-learned potential, ±0.03 eV)

C[C@@]1(CCS)C(=O)[C@@H]1C(N)=O

| product | reaction energy (eV) | barrier (eV) | kind |
|---|---|---|---|
| C[C@@]1(CCS)C(=O)[C@@H]1C(=N)O | 0.55 | 2.11 | [1,3] hydrogen shift |
| CC1(CCS)CC(=O)NC1=O | -2.16 | 3.22 |  |
| C=C[C@]1(C)C(=O)[C@@H]1C(N)=O.S | 0.96 | 3.31 | loss of hydrogen sulfide |

---

C=C([SiH2]F)N(C)C#CC

| product | reaction energy (eV) | barrier (eV) | kind |
|---|---|---|---|
| CC1=[C-][N+](C)=C([SiH2]F)C1 | 0.44 | 1.71 | ring closure (ring of 5) |
| C=C1N(C)[C][C@@H](C)[Si@H]1F | -0.30 | 1.78 |  |